Lowest calculated barriers found (electronic energies, gas phase; products apart; closed-shell steps only; from a machine-learned potential, ±0.8 kcal/mol)

**C/C=C(/NC(C)=O)C(C)CC**

| product | barrier (kcal/mol) | reaction energy (kcal/mol) |
|---|---|---|
| CC/C(=N/C(C)=O)C(C)CC | 70.5 | 2.1 |
| C.C/C=C(/N=C=O)C(C)CC | 85.7 | 11.8 |